Calculated reactions (gas phase, electronic energies; relative to separate molecules; closed-shell steps only; ±0.03 eV)

CNC[C:3](Cl)=[CH2:2].FC1([NH2:1])CN1 → CNC[C@@H:3](Cl)[CH2:2][NH:1][C@@]1(F)CN1 (addition): broken N1–H4; formed N1–C2, H4–C3; activation energy 2.50 eV, energy change -0.77 eV

CNC[C:3](Cl)=[CH2:2].NC1(F)N[CH2:1]1 → CNC[C@@H:3](Cl)[CH2:2][C@H:1]1N[C@]1(N)F (addition): broken C1–H4; formed C1–C2, H4–C3; activation energy 4.23 eV, energy change -1.10 eV